Isomers by computed energy, kcal/mol (gas phase, electronic energies; best shapes found; from a machine-learned potential, ±0.6 kcal/mol)

ClC[C@@H]1CNC[C@@H](Cl)S1  0.0
SC(CCl)CN/C=C\Cl  16.3
SC(Cl)CN/C=C/CCl  17.3

C=NCN[C@@H](CC)[C@](C)(N)S  0.0
CC[C@@H]1NCN(C)N[C@]1(C)S  4.0
CCCNCN(C)/N=C(/C)S  14.1
CC[C@@H]1NCN(C)[NH2+][C@]1(C)[S-]  25.2

O/N=C\C1CC1  0.0
CC/C=C/N=O  5.7
CC/C=C\N=O  6.9

C[C@@H]1CC(C)(C)[C@](C)(N)O1  0.0
CC(=O)C(C)(C)CC(C)N  6.0
CC(=N)C(C)(C)CC(C)O  9.8
C/C=C/C(C)(C)C(C)(N)O  12.3
C=C(N)C(C)(C)CC(C)O  17.8

C=C(N)/C(=C\Br)C(C)=O  0.0
CC/C(N)=C1\C(=O)C1Br  22.3
COC1=C(C(C)=N)C1Br  43.5
C=C(N)C1=C(OC)C1Br  46.7
C/C(N)=C1\[C@@H](Br)[C@]12CO2  50.8
COC1=C(Br)C/1=C(\C)N  64.7

CS/C(C=N)=C\N  0.0
CSC1=CNC1N  23.8
CS[C@@]12CN1[C@H]2N  36.5
CS[C@@]12CN[C@@H]1N2  39.8

CCC1NCNC=C1Br  0.0
CC/C=C(\Br)CNC=N  1.3
C=N[C@@H](CC)[C@H](Br)C=N  11.5
C=N[C@@H](CC)[C@@H](Br)C=N  11.6
C=NC(CC)/C(Br)=C\N  12.0
C=N/C=C(/Br)C(N)CC  14.4
CC/C=N/CN/C=C/Br  16.9
CCC1[NH2+]C[N-]C=C1Br  36.2

O=C(SCO)C1SCCS1  0.0
OCSC(O)=C1SCCS1  13.5
C=CSC(S)C(=O)SCO  24.8

NC1=C(S)CSC1  0.0
C/C(S)=C(/N)C=S  10.4
CC(=S)C1(N)CS1  14.7
C=C(S)C(=N)CS  18.2
C=C(S)C1(N)CS1  20.2
C=[S+][C-](N)C(=C)S  51.6

CCCCN(C)C=S  0.0
C[C@@H]1CCN(C)[C@@H]1S  4.1
CCCC/N=C/SC  6.7